Easiest reactions found, calculated (gas phase, electronic energies; relative to separate molecules; products apart, ions in contact)

C=C=C1N[SiH2]CO1

| product | reaction energy (kcal/mol) | barrier (kcal/mol) | kind |
|---|---|---|---|
| C=CC1=N[SiH2]CO1 | -31.0 ± 0.5 | 41.9 ± 0.5 | [1,3] hydrogen shift |
| C=C1[SiH2]COC1=N | -14.4 ± 0.5 | 65.0 ± 0.5 | [1,3] shift of a group |
| C=C=C=N[SiH2]CO | +11.6 ± 0.5 | 70.7 ± 0.5 |  |

CN1OC1(C)N.SCC1=CO1

| product | reaction energy (kcal/mol) | barrier (kcal/mol) | kind |
|---|---|---|---|
| C/N=C(/C=O)CS.CC(N)=O | -136.2 ± 0.8 | -4.5 ± 0.8 |  |

O=C[C@@H](F)[C@@H]1OP1

| product | reaction energy (kcal/mol) | barrier (kcal/mol) | kind |
|---|---|---|---|
| O=CC(F)/C=[PH+]/[O-] | -6.9 ± 0.5 | 39.2 ± 2.1 | ring opening |
| O=CC(F)/C=[PH+]\[O-] | -8.0 ± 0.5 | 43.9 ± 2.1 | ring opening |
| O=C/C=C\OPF | -37.2 ± 0.5 | 45.5 ± 0.5 |  |
| O=CPO/C=C/F | +4.4 ± 0.5 | 48.4 ± 0.5 |  |
| F[C@@H]1COP2O[C@@H]12 | -34.6 ± 0.5 | 49.8 ± 0.5 |  |
| O=C[C@@H]1PO[C@H]1F | -16.0 ± 0.5 | 59.2 ± 0.5 |  |
| O=CC(F)C(=O)P | -4.5 ± 0.5 | 60.1 ± 2.1 |  |
| O=C/C(F)=C\PO | -18.9 ± 0.5 | 62.6 ± 0.5 |  |
| O/C=C(/F)C1OP1 | +5.6 ± 0.5 | 72.2 ± 0.5 | [1,3] hydrogen shift |

CN1[C@@](C)(N)[C@]1(C)Cl

| product | reaction energy (kcal/mol) | barrier (kcal/mol) | kind |
|---|---|---|---|
| C/N=C(\C)C(C)(N)Cl | -17.8 ± 0.6 | 21.2 ± 0.6 |  |
| C/N=C(/C)C(C)(N)Cl | -12.1 ± 0.6 | 23.4 ± 0.6 |  |
| CNC(C)(Cl)C(C)=N | -17.9 ± 0.6 | 55.4 ± 0.6 |  |
| C=C(Cl)C(C)(N)NC | -5.9 ± 0.6 | 65.3 ± 0.6 |  |

C/C=C\N=C/C.O=C=C=NO

| product | reaction energy (kcal/mol) | barrier (kcal/mol) | kind |
|---|---|---|---|
| CC=[N+]=CC(C)C(=C=O)[N-]O | +5.0 ± 2.1 | 13.8 ± 0.8 | addition |
| C=CC(/N=C\C)N(O)C=C=O | -22.1 ± 0.8 | 30.4 ± 0.9 | addition |
| C=CC=[N+]=CC.O=C=C[N-]O | +16.3 ± 2.1 | 30.8 ± 2.2 | hydrogen transfer between molecules |

[BH3-][n+]1ccccc1C(=O)O

| product | reaction energy (kcal/mol) | barrier (kcal/mol) | kind |
|---|---|---|---|
| O=Cc1cccc[n+]1[BH2-]O | -16.4 ± 0.7 | 50.4 ± 0.7 |  |